Computed reactions, easiest found (electronic energies, gas phase; products apart; closed-shell steps only)

Start: C/C(Br)=C/O[C@H](C)[C@@H](C)P

| product | barrier (kJ/mol) | reaction energy (kJ/mol) |
|---|---|---|
| C/C=C(\C)P.CC(Br)C=O | 193 ± 3 | 34 ± 3 |
| C=CC(C)P.CC(Br)C=O | 196 ± 3 | 43 ± 3 |
| C[C@@H](Br)[C]O[C@H](C)[C@@H](C)P | 252 ± 3 | 160 ± 3 |
| C/C(Br)=C/O.C=CC(C)P | 266 ± 3 | 63 ± 3 |
| C[C@@H](P)[C@@H](C)[C@](C)(Br)C=O | 297 ± 9 | -55 ± 3 |

Start: C=C(C)[C@H](S)[C@@H](NN)OC

| product | barrier (kJ/mol) | reaction energy (kJ/mol) |
|---|---|---|
| CC(C)=CS.CO/C=N/N | 193 ± 3 | 37 ± 3 |
| CC(C)=CS.CO/C=N\N | 223 ± 3 | 34 ± 3 |
| C=C(C)/C(S)=C/NN.CO | 225 ± 3 | 60 ± 3 |
| CO[C@H](NN)[C@H]1SC1(C)C | 237 ± 9 | -21 ± 3 |
| CO[C@@H]1NNC(C)(C)[C@@H]1S | 355 ± 3 | -64 ± 3 |

Start: CC(=O)C12CCC=C1NC2

| product | barrier (kJ/mol) | reaction energy (kJ/mol) |
|---|---|---|
| C=NC1=CCC/C1=C(\C)O | 137 ± 9 | -69 ± 3 |
| CC(=O)C12CCCC1=NC2 | 322 ± 3 | -23 ± 3 |

Start: CN1CSC=C1CON

| product | barrier (kJ/mol) | reaction energy (kJ/mol) |
|---|---|---|
| C=C1CSCN1C.N=O | 179 ± 3 | 96 ± 3 |
| CN1CSCC12CON2 | 225 ± 3 | 21 ± 3 |
| C[N+]1=C(C[O-])C(N)SC1 | 241 ± 9 | -11 ± 3 |
| C[N+]1=CSC[C-]1CON | 253 ± 3 | 110 ± 3 |
| CN1CSC=C1C=O.N | 279 ± 3 | -154 ± 3 |
| CN(C)/C(C=S)=C/ON | 336 ± 3 | 62 ± 3 |